Easiest reactions found, calculated (gas phase, no zero-point energy; relative to separate molecules)

**CO/C=C/BO.N#CC1CSC1**
  CO/C=C/BOC(=N)C1CSC1   reaction energy -5.4 ± 0.8 kcal/mol, barrier 54.5 ± 0.8 kcal/mol  (addition)
  COCC(BO)N=C=C1CSC1   reaction energy 20.2 ± 0.8 kcal/mol, barrier 57.1 ± 0.8 kcal/mol  (addition)
  CO/C=C(\BO)CC(C#N)CS   reaction energy -19.7 ± 0.8 kcal/mol, barrier 66.3 ± 2.2 kcal/mol